Lowest calculated barriers found (electronic energies, gas phase; relative to separate molecules; ±2 kJ/mol)

Reactant: Cl.O=C=NCS
Product: O=C(Cl)NCS
Barrier: 93 kJ/mol
Reaction energy: -68 kJ/mol

Reactant: Cl.O=C=NCS
Product: O/C(Cl)=N/CS
Barrier: 116 kJ/mol
Reaction energy: +8 kJ/mol

Reactant: Cl.O=C=NCC=O
Product: O=CCNC(=O)Cl
Barrier: 103 kJ/mol
Reaction energy: -64 kJ/mol

Reactant: Cl.O=C=NCC=O
Product: O=C=NCC(O)Cl
Barrier: 114 kJ/mol
Reaction energy: -49 kJ/mol

Reactant: Cl.O=C=NCC=O
Product: O=C1NCC(Cl)O1
Barrier: 121 kJ/mol
Reaction energy: -97 kJ/mol

Reactant: Cl.O=C=NCC=O
Product: O=CC/N=C(/O)Cl
Barrier: 129 kJ/mol
Reaction energy: +15 kJ/mol

Reactant: Cl.O=C=NCC=O
Product: OC1=NCC(Cl)O1
Barrier: 175 kJ/mol
Reaction energy: -36 kJ/mol

Reactant: CC(C)(C)CN=C=O.Cl
Product: CC(C)(C)C/N=C(/O)Cl
Barrier: 109 kJ/mol
Reaction energy: +13 kJ/mol